Calculated start, saddle point and product (gas phase, no zero-point energy; ±2 kJ/mol)

O=CN1CS1 → C1=NCSO1 ([1,3] shift of a group)

Start (Å)
O -1.11 -1.05 -1.64
C -0.18 -0.42 -1.22
N 0.33 -0.50 0.09
C 0.34 0.68 0.91
S -0.80 -0.61 1.42
H 0.46 0.22 -1.85
H -0.12 1.57 0.51
H 1.22 0.81 1.52

Saddle point (Å), 149 kJ/mol above the start
O -1.13 -0.86 -1.18
C 0.03 -0.43 -1.20
N 0.81 -0.13 -0.16
C 0.21 0.64 0.91
S -1.06 -0.56 1.21
H 0.53 -0.29 -2.17
H -0.17 1.61 0.60
H 0.92 0.73 1.72

Product (Å), -45 kJ/mol from the start
O -1.02 -0.93 -0.73
C 0.18 -0.45 -1.13
N 0.87 0.35 -0.44
C 0.20 0.69 0.81
S -1.32 -0.36 0.85
H 0.47 -0.81 -2.10
H -0.06 1.75 0.81
H 0.83 0.46 1.66

Bond lengths, start to saddle to product (Å; atoms in order): N3–S5 1.75, 2.36, 2.63; O1–S5 3.11, 2.42, 1.70


CC[N+](C)(C)CF → C=[N+](C)C.CCF

Start (Å)
C -0.59 -0.92 -1.11
N -0.26 0.27 -0.27
C -1.47 1.15 -0.19
C 0.85 1.01 -0.92
C 0.11 -0.15 1.14
C 1.26 -1.13 1.23
F -1.54 -1.64 -0.48
H 0.32 -1.51 -1.24
H -0.96 -0.56 -2.07
H -2.29 0.59 0.24
H -1.22 2.00 0.45
H -1.72 1.50 -1.19
H 0.52 1.34 -1.91
H 1.09 1.88 -0.31
H 1.71 0.36 -1.01
H -0.79 -0.57 1.58
H 0.34 0.78 1.66
H 1.44 -1.31 2.29
H 2.18 -0.74 0.81
H 1.02 -2.09 0.78

Saddle point (Å), 267 kJ/mol above the start
C -0.66 -0.65 -1.30
N -0.21 0.52 -0.68
C -1.19 1.60 -0.56
C 1.13 0.99 -1.03
C -0.28 -0.80 1.59
C 1.03 -1.40 1.64
F -1.04 -1.56 -0.25
H 0.12 -1.15 -1.86
H -1.57 -0.53 -1.88
H -2.15 1.19 -0.27
H -0.86 2.31 0.19
H -1.31 2.14 -1.51
H 1.14 1.51 -1.99
H 1.48 1.69 -0.26
H 1.82 0.15 -1.08
H -1.15 -1.38 1.87
H -0.39 0.28 1.61
H 1.23 -1.39 2.73
H 1.81 -0.82 1.17
H 1.04 -2.44 1.34

Product (Å), 34 kJ/mol from the start
C -0.62 -0.30 -1.62
N -0.27 0.92 -1.56
C -1.24 2.00 -1.34
C 1.14 1.33 -1.64
C -0.31 -1.27 2.17
C 0.94 -2.08 2.36
F -0.26 -0.62 0.90
H 0.12 -1.06 -1.76
H -1.67 -0.55 -1.54
H -2.24 1.60 -1.32
H -1.00 2.48 -0.39
H -1.14 2.73 -2.15
H 1.25 2.04 -2.45
H 1.40 1.81 -0.70
H 1.76 0.46 -1.80
H -1.20 -1.89 2.16
H -0.42 -0.48 2.91
H 0.90 -2.58 3.32
H 1.82 -1.44 2.35
H 1.04 -2.83 1.59

Bond lengths, start to saddle to product (Å; atoms in order): C1–F7 1.35, 1.44, 2.57; N2–C5 1.52, 2.62, 4.33; C5–F7 2.75, 2.13, 1.42